Addition, calculated barrier and reaction energy (gas phase, no zero-point energy; relative to separate molecules; closed-shell steps only)

barrier, reaction energy in kJ/mol
- NC(=S)CCS.O=CC(O)O → N[C@H](CCS)SO[C@H](O)C=O: 302 ± 3, 47 ± 3
- C=CN(C)PF.NC=C1CC1 → C=CN(C)P(F)C1(CN)CC1: 299 ± 3, -156 ± 3
- CC1(F)N=C1N.ClC1=CCSC1 → C[C@]1(F)C(=N)N1[C@]1(Cl)CCSC1: 173 ± 4, -46 ± 4
- CC(F)Br.SC1=CC=CC1 → C[C@](F)(Br)[C@@]1(S)C=CCC1: 211 ± 9, -90 ± 3
- O=C1PC1F.OC/C=C(/F)Br → OC[C@H](OC1=[PH]=C1F)[C@@H](F)Br: 215 ± 3, -1 ± 3
- C=C=C/C=C/O.CC1=C(Cl)C1=S → C=C(/C=C\CO)CC1=C(Cl)C1=S: 218 ± 9, -114 ± 4
- C=CSN.N#CN1NC(=O)S1 → N#CN1SC(=O)N1CCSN: 229 ± 3, -102 ± 3
- C=CC(C)F.O=C=CC(=S)Cl → C=CC(F)CC(=O)/C=C(\S)Cl: 192 ± 3, -78 ± 3
- C=C(S)C(=O)O.NCOC(=O)Cl → NCOC(O)(Cl)CC(=S)C(=O)O: 155 ± 4, 4 ± 4
- C=C(F)C#CF.[SiH3]C1=NC1 → CC(F)=C=C(F)[SiH2]C1=NC1: 143 ± 3, -199 ± 3
- O=C=C(S)NO.O=CC(O)=C=S → O=C/C(O)=C(/[S-])C(S)(C#[O+])NO: 40 ± 4, 4 ± 4
- C=CC(N)(Cl)Cl.O=C(O)CCF → CC(OC(=O)CCF)C(N)(Cl)Cl: 136 ± 4, -81 ± 4
- C#CNC=O.CN1C(=O)C1Cl → CN1[C@H](Cl)[C@]1(O)C=C=NC=O: 132 ± 3, -100 ± 3
- NC(=S)CCS.O=CC(O)O → N[C@](S)(CCS)O[C@@H](O)C=O: 145 ± 3, 9 ± 3
- NC(=S)CCS.O=CC(O)O → N=C(CCS)SC(O)C(O)O: 13 ± 3, -43 ± 3
- CC(=O)SN=O.OC/C(O)=N\S → CC(O)(OC/C(O)=N\S)SN=O: 163 ± 4, -22 ± 4
- C=CSN.N#CN1NC(=O)S1 → C=CSNC1(O)NN(C#N)S1: 178 ± 3, 14 ± 3
- C=CC1NC1=S.CC/C=C/CC → C=C[C@H]1N[C@H]1S[C@@H](/C=C/C)CC: 110 ± 4, -89 ± 4
- C=C=C(C)N=C.CN1CC1=C=N → C=N[C@H](C)C(=C)[C@]1(C#N)CN1C: 58 ± 4, -317 ± 4
- C1=NCCO1.CNC1N=N1 → CN[C@H]1NN1[C@@H]1N=CCO1: 148 ± 3, -55 ± 3
- C#CCl.C/C(=C/S)CN → C=C(Cl)C(C)(C=S)CN: 112 ± 3, -194 ± 3
- N=CON.OC/N=C\F → NO[C@H](N)[C@H](F)/N=C/O: 161 ± 3, -104 ± 3
- C=NC1CC1=C.NC#CSCS → C=N[C@H]1C[C@@H]1CSCSC#CN: 258 ± 4, -152 ± 4
- COC1(S)NO1.O=C=C=CN1NO1 → COC1(SC(=O)/C=C\N2NO2)NO1: 56 ± 4, -179 ± 4
- C=CC(C)F.O=C=CC(=S)Cl → CC(F)/C=C\C(=O)/C=C(\S)Cl: 116 ± 3, -98 ± 3